Loss of hydrogen, calculated barrier and reaction energy (gas phase, no zero-point energy; products apart; closed-shell steps only)

(barrier, reaction energy; kcal/mol)
CSC(C)(C[SiH3])NO>>CSC1(C)C[SiH2]ON1.[H][H]  43.4 ± 0.6  -7.2 ± 0.6
CCCC[SiH2]OC>>CO[SiH]1CCCC1.[H][H]  77.0 ± 0.5  12.6 ± 0.5
FCCC1=CN1>>FC/C=C1C=N\1.[H][H]  63.9 ± 0.4  14.1 ± 0.4
CBOC(C)(C)CO>>CB1OCC(C)(C)O1.[H][H]  29.0 ± 0.6  -22.1 ± 0.6
O=C=C1CC=CC1>>O=C=C1C=CC=C1.[H][H]  66.3 ± 0.3  19.7 ± 0.3
CB(N)O>>NB1CO1.[H][H]  124.0 ± 0.3  69.0 ± 0.3